Calculated relative energies of isomers, kcal/mol (gas phase, electronic energies; best shapes found)

N[C@H]1C[C@H]2CC[C@@H]1C2  0
C[C@H]1CC[C@@H](C=N)C1  7 ± 1
N=CCC1CCCC1  9 ± 1

N[C@H]1SC=C[C@@]1(F)CO  0
N=C[C@]1(F)CO[C@@H](S)C1  8 ± 1
N=CC(F)(/C=C/S)CO  16 ± 1
N=CC(F)(CO)CC=S  17 ± 1

CP(C)C1=COC(C)(O)CC1  0
CC(=O)CCC(C=O)P(C)C  3 ± 1
CC(=O)CC/C(=C/O)P(C)C  9 ± 1

CC#CC/C(=C/O)C(C)=O  0
CC#CCC(C=O)C(C)=O  4 ± 1
C/C=C1\CC1(C=O)C(C)=O  6 ± 1
CC1=C=C[C@H](C=O)[C@H](C)O1  30 ± 1
CC(=O)[C@H]1C=C=C(C)[C@@H]1O  44 ± 2
CC(=O)[C@H]1C=C=C(C)[C@H]1O  45 ± 2
CC1=C=C[C@H](C=O)[C@]1(C)O  47 ± 2

C=C1CC=C(CC)C1  0
C=C=CC(C=C)CC  32 ± 1
C#C[C@H]1[C@@H](C)[C@@H]1CC  35 ± 1

O=C(S)OCC[SiH2]F  0
O=C(F)OCC[SiH2]S  20 ± 1
FC1(S)OCC[SiH2]O1  26 ± 1
O[SiH2]CCOC(F)=S  26 ± 1
OCC[SiH2]OC(F)=S  32 ± 1

CC1(C)CCC(=N)C1  0
CC1(C)C=C(N)CC1  2 ± 1
C[C@]12CC[C@H](N)[C@H]1C2  14 ± 1
CCC(C)(C)C=C=N  26 ± 1

C=CCNC(=O)/C=C/OC  0
C=CC[C@H]1C(=N)O[C@@H]1OC  14 ± 1
C=CCNC1=CC(OC)O1  37 ± 1

O[C@H]1OCC[C@@H]1c1ccco1  0
O/C=C(/CCO)c1ccco1  8 ± 1
O=CC(CCO)c1ccco1  9 ± 1
OCCC1=CO[C@H]2C=CO[C@@H]12  20 ± 1
O=C[C@H]1[C@@H](CO)[C@]12C=CCO2  35 ± 1

C/C=C1\OC(=N)CC1C  0
C/C=C(\O)C(C)CC#N  3 ± 1
CCC(=O)C(C)C=C=N  20 ± 1
CC=C=C(C)CC(=N)O  21 ± 1
C/C=C(\OC#N)C(C)C  23 ± 1
C=C[C@]12O[C@@]1(N)C[C@@H]2C  41 ± 1